Computed reactions, easiest found (electronic energies, gas phase; reactants and products apart; from a machine-learned potential, ±0.5 kcal/mol)

From C=CC(=C)C.Cl[SiH2]Cl

| product | barrier (kcal/mol) | reaction energy (kcal/mol) | kind |
|---|---|---|---|
| C/C=C(/C)C[SiH](Cl)Cl | 27 | -34 | addition |
| CC(C)=CC[SiH](Cl)Cl | 28 | -34 | addition |
| C/C(=C\CCl)C[SiH2]Cl | 43 | 7 |  |
| C/C=C(\C)C[SiH](Cl)Cl | 48 | -33 | addition |
| C=CC(C)(C)[SiH](Cl)Cl | 53 | -29 | addition |


From CS.OC[SiH2]Cl

| product | barrier (kcal/mol) | reaction energy (kcal/mol) | kind |
|---|---|---|---|
| CS[SiH](Cl)CO.[H][H] | 45 | -12 |  |
| CO.SC[SiH2]Cl | 74 | -4 |  |


From CS.Cl[SiH2]C1CC1

| product | barrier (kcal/mol) | reaction energy (kcal/mol) | kind |
|---|---|---|---|
| CS[SiH](Cl)C1CC1.[H][H] | 42 | -13 |  |
| CCC(Cl)[SiH2]SC | 45 | -13 |  |
| Cl.SC[SiH2]C1CC1 | 67 | 25 |  |


From CS.O=C[SiH2]Cl

| product | barrier (kcal/mol) | reaction energy (kcal/mol) | kind |
|---|---|---|---|
| CSC(O)[SiH2]Cl | 29 | -21 | addition |
| CS[SiH](Cl)C=O.[H][H] | 43 | -12 |  |